Computed reactions and their energies (gas phase, electronic energies; products apart; closed-shell steps only; ±0.6 kcal/mol)

Start: O=NC(CBr)c1ccc(F)cc1

| product | reaction energy (kcal/mol) | kind |
|---|---|---|
| Br.C=C(N=O)c1ccc(F)cc1 | 16 | loss of hydrogen bromide |
| O=N[C@@H]1[C@@H](Br)[C@]12C=C[C@H](F)C=C2 | 41 |  |
| O=NC(CBr)C1=CCC(F)=C=C1 | 75 |  |

Start: Cc1ccc(C(CC(F)(F)F)N=O)cc1

| product | reaction energy (kcal/mol) | kind |
|---|---|---|
| Cc1ccc(/C(CC(F)(F)F)=[NH+]\[O-])cc1 | -8 | [1,2] hydrogen shift |
| C[C@H]1C=C[C@@]2(C=C1)[C@@H](C(F)(F)F)[C@@H]2N=O | 41 |  |

Start: O=NC(Cl)CCl

| product | reaction energy (kcal/mol) | kind |
|---|---|---|
| C=CCl.O=NCl | 19 |  |
| Cl.[O-][N+]#CCCl | 11 | loss of hydrogen chloride |
| O=NCC(Cl)Cl | 2 |  |
| O/N=C(/Cl)CCl | -15 | [1,3] hydrogen shift |
| CC(Cl)(Cl)N=O | -1 |  |

Start: CC(CC(=O)O)N=O

| product | reaction energy (kcal/mol) | kind |
|---|---|---|
| CC1=NOC(O)(O)C1 | -11 |  |
| CC1CC(=O)ON1O | 15 |  |
| C/C(CC(=O)O)=N/O | -16 | [1,3] hydrogen shift |
| C/C(CC(=O)O)=N\O | -17 | [1,3] hydrogen shift |
| CC(C)N=O.O=C=O | -5 | loss of carbon dioxide |